Computed reactions, easiest found (gas phase, electronic energies; products apart; closed-shell steps only; machine-learned potential)

CC1=C(C(=O)C=S)C1
  C=C1C/C1=C(/O)C=S   barrier 39.4 ± 0.6 kcal/mol; ΔE = -3.4 ± 0.6 kcal/mol
  CC1=CC/1=C(\O)C=S   barrier 57.6 ± 0.6 kcal/mol; ΔE = -1.2 ± 0.6 kcal/mol
  CC1=CC12SCC2=O   barrier 61.7 ± 0.6 kcal/mol; ΔE = -10.9 ± 0.6 kcal/mol
CCC(C)P(N)COC
  C.C[C@H]1OCP(N)[C@H]1C   barrier 104.8 ± 2.1 kcal/mol; ΔE = -3.0 ± 0.6 kcal/mol
C=C(C)SC(F)C#CS
  CC(=S)CC(S)=C=CF   barrier 25.6 ± 0.6 kcal/mol; ΔE = -6.1 ± 0.6 kcal/mol
  C=C(C)SC(F)C=C=S   barrier 46.4 ± 0.6 kcal/mol; ΔE = -15.0 ± 0.6 kcal/mol
  C[C@H]1CC(=C=S)[C@@H](F)S1   barrier 50.6 ± 0.7 kcal/mol; ΔE = -35.7 ± 0.6 kcal/mol
C[C@]1(O)C[C@]1(C)Cl
  C=C(C)C(C)(O)Cl   barrier 37.7 ± 0.6 kcal/mol; ΔE = -10.5 ± 0.5 kcal/mol
  C=C1CC1(C)O.Cl   barrier 66.2 ± 0.5 kcal/mol; ΔE = +31.4 ± 0.5 kcal/mol
  CC1=CC1(C)O.Cl   barrier 69.0 ± 0.5 kcal/mol; ΔE = +36.3 ± 0.5 kcal/mol
  C=C1CC1(C)Cl.O   barrier 79.5 ± 0.5 kcal/mol; ΔE = +25.6 ± 0.5 kcal/mol
C=C(F)N(/C=C(\C)CC)OC
  C=O.CC/C(C)=C/N=C(/C)F   barrier 22.6 ± 0.8 kcal/mol; ΔE = -37.9 ± 0.8 kcal/mol
  C=C(F)/N=C\C(C)CC.C=O   barrier 35.6 ± 0.8 kcal/mol; ΔE = -23.2 ± 0.8 kcal/mol
  C=O.CC/C(C)=C/N=C(\C)F   barrier 37.5 ± 0.9 kcal/mol; ΔE = -35.5 ± 0.8 kcal/mol
O=C1OC2=C(C1=O)C2=O
  O=C=C1C(=O)C1=O.[C-]#[O+]   barrier 14.8 ± 0.4 kcal/mol; ΔE = -12.8 ± 0.5 kcal/mol
C=C[C@H](C)[C@](O)(F)[C@@H](S)C=C
  C=C[C@H](C)C(=O)[C@@H](S)C=C.F   barrier 45.0 ± 0.8 kcal/mol; ΔE = +11.2 ± 0.8 kcal/mol
  C[C@H]1CCCC=C(S)[C@@]1(O)F   barrier 52.4 ± 0.8 kcal/mol; ΔE = -18.2 ± 0.8 kcal/mol
  C=CC(C)C(=O)F.C=CCS   barrier 84.8 ± 0.8 kcal/mol; ΔE = +8.3 ± 0.8 kcal/mol
  C=CC(S)C(=O)F.C=CCC   barrier 89.0 ± 0.8 kcal/mol; ΔE = +11.5 ± 0.8 kcal/mol
C=C(C)/C=C(\O)CCN
  CC(C)=CC(=O)CCN   barrier 26.1 ± 0.6 kcal/mol; ΔE = -6.0 ± 0.6 kcal/mol
  C=C(C)CC1(O)CCN1   barrier 72.8 ± 0.6 kcal/mol; ΔE = +9.2 ± 0.6 kcal/mol
  C.C=C=CC(=O)CCN   barrier 79.1 ± 0.6 kcal/mol; ΔE = +28.0 ± 0.6 kcal/mol
  CC(C)=C/C(O)=C\CN   barrier 89.9 ± 0.7 kcal/mol; ΔE = +6.5 ± 0.6 kcal/mol
  C=C(C)C=C=O.CCN   barrier 94.2 ± 0.6 kcal/mol; ΔE = +21.3 ± 0.6 kcal/mol
C[BH-]1[OH+]CC(C)C1CCl
  C=C1[BH-](C)[OH+]CC1C.Cl   barrier 55.0 ± 0.6 kcal/mol; ΔE = +18.9 ± 0.6 kcal/mol
  CB(O)C(CCl)C(C)C   barrier 59.6 ± 0.7 kcal/mol; ΔE = -42.9 ± 0.6 kcal/mol
  CBO.C[C@H]1C[C@@H]1CCl   barrier 63.0 ± 0.6 kcal/mol; ΔE = -7.1 ± 0.6 kcal/mol
  CBO.CC(C)=CCCl   barrier 63.4 ± 0.6 kcal/mol; ΔE = -14.5 ± 0.6 kcal/mol
C#CC(C)(S)CC
  CCC(C)=C=CS   barrier 53.4 ± 0.6 kcal/mol; ΔE = -3.9 ± 0.5 kcal/mol
  C=C.C=C=C(C)S   barrier 58.5 ± 0.5 kcal/mol; ΔE = +24.1 ± 0.5 kcal/mol
  C=C1SC1(C)CC   barrier 60.4 ± 0.5 kcal/mol; ΔE = -13.3 ± 0.5 kcal/mol
  C#CC(=C)CC.S   barrier 63.8 ± 2.1 kcal/mol; ΔE = +17.8 ± 0.5 kcal/mol
  C#CC(C)=S.CC   barrier 80.0 ± 0.5 kcal/mol; ΔE = +18.5 ± 0.5 kcal/mol
  C#C.CCC(C)=S   barrier 83.4 ± 0.5 kcal/mol; ΔE = +20.7 ± 0.5 kcal/mol
C=CCC(P)(/C=C/P)CN
  C=CCC(P)/C=C(\P)CN   barrier 44.3 ± 0.7 kcal/mol; ΔE = -1.8 ± 0.7 kcal/mol
  P/C=C/C1(P)CCCNC1   barrier 61.1 ± 0.7 kcal/mol; ΔE = -16.0 ± 0.7 kcal/mol
  C=CCC(P)/C=C/P.C=N   barrier 96.7 ± 0.7 kcal/mol; ΔE = +22.5 ± 0.7 kcal/mol
  NC[C@]1(P)CC=C[C@H](P)C1   barrier 103.6 ± 0.7 kcal/mol; ΔE = -21.9 ± 0.7 kcal/mol
CCCCC(N)CCC
  CC/C=C/CCCC.N   barrier 75.7 ± 0.6 kcal/mol; ΔE = +14.6 ± 0.6 kcal/mol
  C=CC.CCCC[CH-][NH3+]   barrier 94.0 ± 0.6 kcal/mol; ΔE = +90.8 ± 0.6 kcal/mol